Lowest calculated barriers found (gas phase, no zero-point energy; relative to separate molecules; products in contact; from a machine-learned potential, ±0.6 kcal/mol)

Reactions of CN(N)CBr.OC(=S)C(O)Br
  C[NH+](N)COC(Br)C(O)=S.[Br-]   barrier 41.5 kcal/mol   ΔE 16.0 kcal/mol
Reactions of O=[N+]([O-])C/C([O-])=C/F
  [O-][N+]([O-])=C/C(O)=C/F   barrier 35.0 kcal/mol   ΔE -8.2 kcal/mol  ([1,3] hydrogen shift)
  O=C1CC1F.O=N[O-]   barrier 38.0 kcal/mol   ΔE 16.6 kcal/mol
  O=C(C=[N+]([O-])[O-])CF   barrier 42.3 kcal/mol   ΔE -22.3 kcal/mol  ([1,3] hydrogen shift)
  F/C=C1/CO1.O=N[O-]   barrier 57.6 kcal/mol   ΔE 29.7 kcal/mol